Calculated reactions and barriers (gas phase, no zero-point energy; reactants and products apart; ±1.8 kJ/mol)

C[C:1](NS)=[O:2].[FH:3]>>C[C:1](NS)([OH:2])[F:3]
broken F3-H4; formed C1-F3, O2-H4
barrier 115 kJ/mol, energy change -7 kJ/mol

C[C:1](=O)[NH:2]S.[FH:3]>>C[C:1](=O)[F:3].S[NH2:2]
broken C1-N2, F3-H4; formed C1-F3, N2-H4
barrier 138 kJ/mol, energy change 27 kJ/mol

O=[C:2](NS)[CH3:1].[FH:3]>>O=[C:2](NS)[F:3].[CH4:1]
broken C1-C2, F3-H4; formed C1-H4, C2-F3
barrier 313 kJ/mol, energy change 2 kJ/mol